Loss of carbon monoxide, calculated reaction energy and barrier (electronic energies, gas phase; products apart; closed-shell steps only; from a machine-learned potential)

reaction energy, barrier in kcal/mol
CCNB(CC)C(=O)O>>CCNB(O)CC.[C-]#[O+]  -12.8 ± 0.6  31.1 ± 0.6
C/N=C1\C(=O)OC1Cl>>C/N=C(\Cl)C=O.[C-]#[O+]  -1.3 ± 0.6  43.6 ± 0.6
CC([SiH3])(S)C(=C=O)OC#N>>C[C@]1([SiH3])S[C@@H]1OC#N.[C-]#[O+]  -15.4 ± 0.7  45.3 ± 0.8
C=C1CNC=C1OC=O>>C=C1CNCC1=O.[C-]#[O+]  +1.9 ± 0.6  48.5 ± 0.6
CCN(SC(Cl)=C=O)C(C)S>>CCN1S[C@H](Cl)S[C@@H]1C.[C-]#[O+]  -19.1 ± 0.8  50.9 ± 2.1
O=C1O[C@H](O)O[C@H](S)[C@@H]1O>>O=CC(S)OC(O)O.[C-]#[O+]  +18.4 ± 0.7  53.7 ± 0.7
N[C@H]1C(=O)N2C[C@@H]12>>N[C@@H]1[C@@H]2CN21.[C-]#[O+]  +18.6 ± 0.5  61.5 ± 0.6